Calculated reactions, lowest barriers found (gas phase, electronic energies; products apart; machine-learned potential)

Reactant: C/C=C1\CNOOC1(C)O
Product: C/C=C(\C[NH+]=O)C(C)([O-])O
Barrier: 0.63 ± 0.09 eV
Reaction energy: -0.53 ± 0.03 eV

Reactant: C/C=C1\CNOOC1(C)O
Product: C/C=C1\C[NH+]([O-])OC1(C)O
Barrier: 0.91 ± 0.09 eV
Reaction energy: -0.68 ± 0.03 eV

Reactant: C/C=C1\CNOOC1(C)O
Product: C/C=C(\CNOO)C(C)=O
Barrier: 1.98 ± 0.03 eV
Reaction energy: 0.04 ± 0.03 eV

Reactant: C/C=C1\CNOOC1(C)O
Product: C=C(O)/C(=C/C)CNOO
Barrier: 2.79 ± 0.03 eV
Reaction energy: 0.75 ± 0.03 eV

Reactant: CC1=NCSC1(C)[SiH3]
Product: C=N/C(C)=C(/C)S[SiH3]
Barrier: 1.92 ± 0.03 eV
Reaction energy: 0.47 ± 0.03 eV

Reactant: CC1=NCSC1(C)[SiH3]
Product: Cc1ncsc1C.[SiH4]
Barrier: 2.14 ± 0.02 eV
Reaction energy: 0.44 ± 0.02 eV

Reactant: CC1=NCSC1(C)[SiH3]
Product: C=C1NCSC1(C)[SiH3]
Barrier: 3.10 ± 0.02 eV
Reaction energy: 0.51 ± 0.02 eV

Reactant: CC1=NCSC1(C)[SiH3]
Product: C.Cc1ncsc1[SiH3]
Barrier: 3.14 ± 0.02 eV
Reaction energy: -0.06 ± 0.02 eV

Reactant: CC1=NCSC1(C)[SiH3]
Product: C=C([SiH3])/C(C)=N\CS
Barrier: 3.17 ± 0.03 eV
Reaction energy: 1.09 ± 0.02 eV

Reactant: CC1=NCSC1(C)[SiH3]
Product: C/C([SiH3])=C(C)/N=C\S
Barrier: 3.41 ± 0.09 eV
Reaction energy: 0.83 ± 0.03 eV

Reactant: CC1=NCSC1(C)[SiH3]
Product: CC1=NCSCC1[SiH3]
Barrier: 4.14 ± 0.02 eV
Reaction energy: 0.21 ± 0.02 eV